Loss of isocyanic acid, calculated (gas phase, electronic energies; products apart; closed-shell steps only; from a machine-learned potential)

(barrier, reaction energy; kJ/mol)
- C=C(C)C(C)(C)C(=N)O → CC(C)=C(C)C.N=C=O: 177 ± 3, 16 ± 3
- CC1C2=NSCN1C(=N)OC2 → C=NC(C)C(=C)N=S.N=C=O: 214 ± 9, 106 ± 9
- C=C(OC#N)C(C)OCC → C=C=C(C)OCC.N=C=O: 220 ± 3, 10 ± 3
- C=CC1(C(N)=O)C=NOCC1 → C=CC1=CNOCC1.N=C=O: 236 ± 3, 80 ± 3
- N=C(O)CCS → CCS.N=C=O: 354 ± 2, 20 ± 2
- C=C(C)C(C)(C)C(=N)O → C=C(C)C(C)C.N=C=O: 359 ± 3, 19 ± 3